Calculated reactions, lowest barriers found (gas phase, electronic energies; relative to the pair in contact; products in contact; ±0.7 kcal/mol)

Reactions of COCCN=C=S.C[S-]
→ COCC/N=C(/[S-])SC: activation energy 2.5 kcal/mol   energy change -12.0 kcal/mol
→ COCCSC.N#C[S-]: activation energy 19.5 kcal/mol   energy change -28.5 kcal/mol

---

Reactions of CC(=O)CCN=C=S.C[S-]
→ C/C([O-])=C/CN=C=S.CS: activation energy 11.1 kcal/mol   energy change 3.4 kcal/mol
→ CSCCC(C)=O.N#C[S-]: activation energy 17.9 kcal/mol   energy change -28.1 kcal/mol
→ C=C.CSC(C)=O.N#C[S-]: activation energy 38.5 kcal/mol   energy change -12.5 kcal/mol

---

Reactions of C[S-].NCN=C=S
→ C=N.CS.N#C[S-]: activation energy 5.8 kcal/mol   energy change -13.3 kcal/mol
→ CSCN.N#C[S-]: activation energy 16.5 kcal/mol   energy change -31.0 kcal/mol
→ NC/N=C(/S)C[S-]: activation energy 70.6 kcal/mol   energy change -1.9 kcal/mol

---

Reactions of CC(=O)OCN=C=S.C[S-]
→ C=C([O-])OCN=C=S.CS: activation energy 9.4 kcal/mol   energy change 4.6 kcal/mol
→ CSCOC(C)=O.N#C[S-]: activation energy 10.5 kcal/mol   energy change -38.4 kcal/mol
→ CC(=O)[O-].CSCN=C=S: activation energy 12.2 kcal/mol   energy change -26.4 kcal/mol

---

Reactions of C[S-].S=C=NCc1cccs1
→ CS/C([S-])=N\Cc1cccs1: activation energy 4.4 kcal/mol   energy change -13.0 kcal/mol
→ [CH2-]S[C@@H]1C=CS[C@H]1CN=C=S: activation energy 41.0 kcal/mol   energy change 36.2 kcal/mol
→ CS.S=C=NCC#C/C=C\[S-]: activation energy 48.5 kcal/mol   energy change 36.8 kcal/mol

---

Reactions of C[S-].S=C=NCc1ccncc1
→ CS.S=C=NC=C1C=C[N-]C=C1: activation energy 8.5 kcal/mol   energy change 2.9 kcal/mol

---

Reactions of C=[NH2+].CN=C=S
→ CN(C#[S+])CN: activation energy 1.7 kcal/mol   energy change -0.8 kcal/mol
→ C=[NH+]/C(S)=N\C: activation energy 26.5 kcal/mol   energy change 14.5 kcal/mol
→ C=NC(=S)[NH2+]C: activation energy 34.6 kcal/mol   energy change 5.6 kcal/mol
→ C/N=C/SC=[NH2+]: activation energy 48.0 kcal/mol   energy change -6.0 kcal/mol
→ [NH3+]CSC1=NC1: activation energy 54.1 kcal/mol   energy change 20.0 kcal/mol

---

Reactions of C=[NH2+].CC(=O)CCN=C=S
→ CC(=O)CCN(C#[S+])CN: activation energy 10.7 kcal/mol   energy change 3.7 kcal/mol